Computed reactant, transition state and product (gas phase, no zero-point energy; machine-learned potential, ±2 kJ/mol)

CS/C=C/C=C\N → CSC/C=C\C=N ([1,5] hydrogen shift)

16
reactant, positions in Å
C -0.637 0.033 -0.124
C -0.021 -1.011 -0.710
C 1.391 -1.346 -0.613
C 2.415 -0.491 -0.423
N 2.335 0.879 -0.230
S -2.308 0.438 -0.453
C -2.870 0.788 1.225
H -0.118 0.688 0.566
H -0.634 -1.675 -1.310
H 1.654 -2.384 -0.755
H 3.422 -0.883 -0.386
H 3.151 1.385 -0.529
H 1.481 1.303 -0.563
H -2.233 1.538 1.689
H -3.880 1.184 1.145
H -2.882 -0.116 1.827

16
transition state, 126 kJ/mol above the reactant
C -0.263 0.415 -0.045
C 0.103 -0.959 -0.170
C 1.416 -1.384 -0.209
C 2.428 -0.451 -0.503
N 2.211 0.848 -0.438
S -1.880 0.893 -0.598
C -2.822 0.684 0.928
H 0.038 0.915 0.876
H -0.674 -1.678 -0.413
H 1.645 -2.432 -0.321
H 3.358 -0.823 -0.923
H 2.879 1.388 -0.979
H 0.899 0.968 -0.530
H -2.421 1.320 1.714
H -3.848 0.980 0.720
H -2.806 -0.355 1.250

16
product, +16 kJ/mol relative to the reactant
C -0.297 0.702 -0.127
C 0.113 -0.736 -0.097
C 1.350 -1.216 -0.295
C 2.554 -0.430 -0.566
N 2.650 0.817 -0.293
S -2.002 0.932 -0.681
C -2.859 0.421 0.817
H -0.186 1.160 0.858
H -0.677 -1.455 0.079
H 1.486 -2.291 -0.291
H 3.379 -0.985 -1.019
H 3.562 1.167 -0.575
H 0.342 1.273 -0.796
H -2.569 1.054 1.654
H -3.924 0.537 0.637
H -2.656 -0.621 1.058

Bond lengths, start to saddle to product (Å; atoms in order): N5–H13 1.01, 1.32, 2.40; C1–H13 2.51, 1.37, 1.09


CC1=CCC(CS)=C1C → CC1=C(C)C(CS)=CC1 ([1,5] hydrogen shift)

21
reactant, positions in Å
C -0.804 -2.113 -1.532
C -0.815 -0.973 -0.569
C -1.787 -0.636 0.299
C -1.377 0.583 1.066
C -0.017 0.896 0.509
C 0.808 2.036 0.992
S 2.007 1.587 2.302
C 0.300 -0.016 -0.434
C 1.560 -0.110 -1.229
H 0.007 -2.808 -1.308
H -1.743 -2.663 -1.495
H -0.653 -1.763 -2.553
H -2.727 -1.149 0.431
H -2.070 1.416 0.917
H -1.340 0.396 2.145
H 1.433 2.441 0.197
H 0.182 2.845 1.362
H 1.115 1.059 3.146
H 2.285 0.638 -0.919
H 1.365 0.018 -2.295
H 2.021 -1.091 -1.102

21
transition state, 131 kJ/mol above the reactant
C -0.705 -2.236 -1.314
C -0.758 -0.957 -0.542
C -1.821 -0.526 0.271
C -1.408 0.762 0.877
C -0.117 1.038 0.396
C 0.711 2.200 0.818
S 1.963 1.803 2.094
C 0.269 -0.006 -0.460
C 1.600 -0.143 -1.130
H 0.121 -2.869 -0.986
H -1.627 -2.802 -1.193
H -0.564 -2.050 -2.379
H -2.815 -0.937 0.336
H -2.063 1.410 1.438
H -1.374 -0.396 1.492
H 1.297 2.592 -0.012
H 0.086 3.010 1.188
H 1.105 1.254 2.961
H 2.316 0.581 -0.748
H 1.514 -0.000 -2.209
H 2.019 -1.136 -0.968

21
product, +1 kJ/mol relative to the reactant
C -0.536 -2.434 -0.927
C -0.608 -1.069 -0.316
C -1.802 -0.578 0.452
C -1.426 0.823 0.824
C -0.195 1.091 0.348
C 0.555 2.364 0.526
S 1.960 2.207 1.682
C 0.321 -0.091 -0.369
C 1.648 -0.140 -1.052
H 0.383 -2.950 -0.654
H -1.372 -3.049 -0.600
H -0.572 -2.386 -2.017
H -2.712 -0.618 -0.154
H -2.052 1.498 1.389
H -1.989 -1.197 1.335
H 1.018 2.687 -0.408
H -0.102 3.158 0.869
H 1.245 1.716 2.700
H 2.459 0.032 -0.344
H 1.723 0.631 -1.822
H 1.804 -1.104 -1.531

Bond lengths, start to saddle to product (Å; atoms in order): C4–H15 1.10, 1.31, 2.16; C3–H15 2.16, 1.31, 1.09